Computed activation energies (electronic energies, gas phase; ±3 kJ/mol)

From O=C(C#COC1=CN1)C1CO1
  N=C[C]OC#CC(=O)C1CO1   activation energy 89 kJ/mol
  O/C(C#COC1=CN1)=C1\CO1   activation energy 304 kJ/mol